Computed reactions, easiest found (gas phase, electronic energies; reactants and products apart; closed-shell steps only; from a machine-learned potential)

O=C(O)[C@]1(S)O[C@@H]1O
* O=COC(S)=C(O)O, barrier 22 ± 1 kcal/mol, ΔE -1 ± 1 kcal/mol
* O=C(O)C(=O)C(O)S, barrier 34 ± 1 kcal/mol, ΔE -14 ± 1 kcal/mol
* OC1=C(S)OC(O)O1, barrier 37 ± 1 kcal/mol, ΔE +9 ± 1 kcal/mol
* O=C(O)C(=S)C(O)O, barrier 38 ± 1 kcal/mol, ΔE -11 ± 1 kcal/mol
* O=CC(O)(S)C(=O)O, barrier 39 ± 1 kcal/mol, ΔE -13 ± 1 kcal/mol

C/N=C(\C)ON.COCN=C=N
* C=NC(C)(ON)C(=N)NCOC, barrier 46 ± 1 kcal/mol, ΔE -15 ± 1 kcal/mol

C[C@H]1NN2CC[C@@H]1C2
* C[C@@H](N)[C@@H]1CC=NC1, barrier 56 ± 2 kcal/mol, ΔE -21 ± 1 kcal/mol
* C=CC1CCN(N)C1, barrier 70 ± 1 kcal/mol, ΔE +11 ± 1 kcal/mol

C[C@]1(O)CON[C@]2(CN2)O1
* CC1(O)CON=C(CN)O1, barrier 44 ± 1 kcal/mol, ΔE -26 ± 1 kcal/mol
* C=[NH+]C(=N)OC(C)(O)C[O-], barrier 50 ± 2 kcal/mol, ΔE +22 ± 2 kcal/mol
* CC(=O)CONC1(O)CN1, barrier 51 ± 1 kcal/mol, ΔE +8 ± 1 kcal/mol
* CC(O)(O)CO/N=C1\CN1, barrier 65 ± 1 kcal/mol, ΔE +16 ± 1 kcal/mol
* C/C(O)=C\ONC1(O)CN1, barrier 73 ± 1 kcal/mol, ΔE +19 ± 1 kcal/mol

C/C(Cl)=C1/OC1C
* C=C=C1OC1C.Cl, barrier 74 ± 1 kcal/mol, ΔE +34 ± 1 kcal/mol

B1CC=NC1.BrOC1C=C1
* BrO[C@H]1C[C@@H]1B1CC=NC1, barrier 1 ± 1 kcal/mol, ΔE -60 ± 1 kcal/mol
* BrO[C@H]1C[C@@H]1N1C=CBC1, barrier 25 ± 1 kcal/mol, ΔE -53 ± 1 kcal/mol